Calculated relative energies of isomers, kcal/mol (gas phase, no zero-point energy; best shapes found; ±0.6 kcal/mol)

| isomer | energy |
|---|---|
| C=c1nc(C)c(=C)s1 | 0.0 |
| C#CSC(=C)/N=C/C | 49.6 |
| C=C(/N=C/C)C1=CS1 | 58.4 |
| C=C1[N-]C(C)C=C=[S+]1 | 70.0 |

| isomer | energy |
|---|---|
| CO[C@@]1(F)CC(=O)[C@H](N)C1 | 0.0 |
| C=C(OC)C(N)CC(=O)F | 6.5 |
| CO[C@@]1(C)OC(F)=C[C@H]1N | 19.0 |

| isomer | energy |
|---|---|
| CCC(N)C1=CC=NC1 | 0.0 |
| C=C(CC#N)C(N)CC | 0.4 |
| C=C1C[C]N[C@@H](C)[C@@H]1N | 37.1 |

| isomer | energy |
|---|---|
| C[C@@H](F)[C@@H](C)C=O | 0.0 |
| C/C=C(/C)C(O)F | 4.1 |
| C/C(=C/O)C(C)F | 5.7 |